Calculated relative energies of isomers, kcal/mol (gas phase, electronic energies; best shapes found)

isomer,energy
C=C1C[C@H](N)[C@@H](O)C1,0
C=C(C)CC(N)C=O,8 ± 1
C=C(C)C/C(O)=C/N,9 ± 1
C=C(CC=O)CCN,10 ± 1
C=C(C)CC(O)C=N,14 ± 1
C[C@]12C[C@H](O)[C@@]1(N)C2,24 ± 1
C=C1C[C-](O)C([NH3+])C1,72 ± 1

isomer,energy
NP1OC(O)=NC1CF,0
[NH2+]=P(O)=C(CF)/N=C\[O-],18 ± 1
NP/C(CF)=N\C(=O)O,24 ± 1
N/P=C(/CF)N=C(O)O,26 ± 1
N=PC(CF)N=C(O)O,35 ± 1

isomer,energy
C=C1OC2N=CC(C)=C2S1,0
Cc1oc2ncc(C)[c-]2[s+]1,0
C=C1C=NC2OC(C)=[S+][C-]12,30 ± 1
CC=C=Nc1[c-][s+]c(C)o1,49 ± 1
C=C1[OH+]c2[n-]cc(C)c2S1,59 ± 1

isomer,energy
Cc1cncc(O)n1,0
C=C1CN=CC(=O)N1,16 ± 1
CC1=NC(=O)C=NC1,20 ± 1
C=C1CN=CC(O)=N1,26 ± 1
O=C1C=NCC2CN12,44 ± 1
C[C@H]1C=N[C@H]2C(=O)N12,50 ± 1
CC1=NC(O)=C=NC1,83 ± 2